Calculated relative energies of isomers, kcal/mol (electronic energies, gas phase; best shapes found; machine-learned potential, ±0.4 kcal/mol)

NC1=NO/C(=C(\S)Br)O1 < N/C(Br)=N\OC(S)=C=O < NC(Br)(N=O)OC#CS < NC(Br)(N=O)[O+]=C=C[S-]
0.0, 17.6, 61.9, 84.4

C[C@H]1C[C@@H](O)O[C@H]1CC=O < C[C@@H](CC=O)[C@@H](O)CC=O < C[C@H]1[C@H](CO)OC=C[C@@H]1O < C[C@@H](/C=C/O)[C@@H](O)CC=O < C[C@@H](/C=C/O)[C@@H](O)/C=C\O < C[C@@H](/C=C/O)[C@@H]1C[C@@H](O)O1
0.0, 6.1, 10.0, 15.0, 20.0, 25.7